Isomers by computed energy, kJ/mol (electronic energies, gas phase; best shapes found)

CC/C(C)=C(\C=O)C(Br)C=N < C/C=C(C)\C(=C/O)C(Br)C=N < C/C=C(C)/C(=C\O)C(Br)C=N < C=C(CC)/C(=C\O)C(Br)C=N < C=C(CC)[C@@]1(C=O)[C@@H](N)[C@@H]1Br
0, 25 ± 3, 29 ± 3, 42 ± 3, 63 ± 3

C[C@H]1[C@@H]2OCC(=O)N12 < C[C@@H]1N[C@H]1OC=C=O < C[CH-]/[NH+]=C/OC=C=O
0, 137 ± 2, 254 ± 2

C/C=C(\C)NC(=O)SN < CC/C(C)=N/C(=O)SN < CCC1COC(SN)=N1 < C=C(CC)/N=C(\O)SN
0, 2 ± 3, 38 ± 3, 72 ± 3

CO[C@@]1(C)C[C@H](O)CS1 < COC(C)(C)SCC=O < COC(C)(CC=O)SC < C=C(CC(O)CS)OC < COCC(O)CC(C)=S
0, 40 ± 3, 54 ± 3, 60 ± 3, 63 ± 3

CC(C)OC=S < CC(O)CC=S < C=CCC(O)S < C[C@@H]1C[C@@H](S)O1
0, 30 ± 2, 37 ± 2, 63 ± 2

C=C/C(C)=C(\C)C=O < C=C(C=O)/C(C)=C\C < C/C=C(/C)C(C)=C=O < CC1=CCC1(C)C=O < C=C[C@@]1(C)C[C@H]1C=O < C[C@]12[C@@H]3CO[C@H]1[C@@]32C
0, 6 ± 1, 10 ± 1, 33 ± 1, 39 ± 1, 123 ± 2